Calculated reaction energies (electronic energies, gas phase; reactants and products apart; closed-shell steps only; machine-learned potential)

Start: C=CC#N.P
1. N#CCCP; ΔE -25.6 ± 0.3 kcal/mol
2. C=CC(=N)P; ΔE -7.0 ± 0.3 kcal/mol
3. N=C=CCP; ΔE +1.2 ± 0.4 kcal/mol

Start: N#C/C=C\C=O.Nc1ccccc1
1. N#C[C@H]1C=CO[C@H]2C=C(N)C=C[C@@H]12; ΔE +4.0 ± 0.9 kcal/mol
2. N#C[C@H](C=C=O)[C@H]1C=CC=C[C@@H]1N; ΔE +15.6 ± 0.9 kcal/mol
3. NC1=C[C@H]2N=C=C[C@@H](C=O)[C@H]2C=C1; ΔE +49.1 ± 0.9 kcal/mol
4. NC1=C[C@H]2[C@H](C=O)C=C=N[C@H]2C=C1; ΔE +51.2 ± 0.9 kcal/mol

Start: CS.CS(=O)(=O)/C=C\C#N
1. CS(=O)O.CS/C=C\C#N; ΔE -4.6 ± 0.7 kcal/mol
2. CSC(C#N)CS(C)(=O)=O; ΔE -26.0 ± 0.7 kcal/mol
3. CS(=O)(O)=CC(C#N)CS; ΔE +13.5 ± 0.7 kcal/mol

Start: C#CN=C=C1CC1
1. C1=CCCC#CN=1; ΔE +13.2 ± 0.5 kcal/mol
2. C=C1N=C1C1=CC1; ΔE +11.9 ± 0.5 kcal/mol
3. C=C=NC1=C2CC21; ΔE +18.6 ± 0.5 kcal/mol

Start: C=P.N#C/C=C\N
1. CPC(C#N)C=N; ΔE -22.4 ± 0.5 kcal/mol
2. NC1C=C=NPC1; ΔE +7.5 ± 0.5 kcal/mol
3. NC1C=C=NCP1; ΔE +17.9 ± 0.5 kcal/mol
4. CPN=C=C=CN; ΔE +4.8 ± 0.5 kcal/mol
5. NC=C=C=NCP; ΔE +20.9 ± 0.5 kcal/mol

Start: C=CC=C.N#C/C=C\C1CO1
1. N#C[C@H]1CC=CC[C@H]1[C@H]1CO1; ΔE -43.2 ± 0.8 kcal/mol

Start: O/C=C(/C#CCF)CS
1. C=C(C#CCF)C=O.S; ΔE +13.9 ± 0.6 kcal/mol
2. C=S.OC=C=C=CCF; ΔE +38.2 ± 0.6 kcal/mol
3. C=C=C=C(C=O)CS.F; ΔE +8.6 ± 0.6 kcal/mol
4. O=CC(C#CCF)CS; ΔE -1.6 ± 0.6 kcal/mol

Start: C=CO.N#C/C=C/B(O)O
1. N=C(/C=C/B(O)O)CC=O; ΔE -14.1 ± 0.7 kcal/mol
2. N#CCC(CC=O)B(O)O; ΔE -31.2 ± 0.7 kcal/mol
3. OB(O)[C@H]1C=C=N[C@H](O)C1; ΔE +17.6 ± 0.7 kcal/mol
4. OB(O)[C@H]1C=C=N[C@@H](O)C1; ΔE +19.1 ± 0.7 kcal/mol
5. OB(O)[C@H]1C=C=NC[C@H]1O; ΔE +19.9 ± 0.7 kcal/mol
6. C=COC(=N)/C=C/B(O)O; ΔE -6.6 ± 0.7 kcal/mol
7. OB(O)[C@H]1C=C=NC[C@@H]1O; ΔE +20.0 ± 0.7 kcal/mol